Isomers by computed energy, kJ/mol (electronic energies, gas phase; best shapes found; machine-learned potential, ±2 kJ/mol)

isomer,energy
CC1(O)CSCN1,0
CC(=O)CSCN,20
C=C(O)CSCN,68
C=C(O)C[NH2+]C[S-],176